[1,3] hydrogen shift, calculated barrier and reaction energy (gas phase, no zero-point energy; closed-shell steps only; machine-learned potential)

(barrier, reaction energy; kcal/mol)
CC(=O)CC(=O)CC(=O)C(C)C | CC(=O)C/C(O)=C/C(=O)C(C)C | 64.7 ± 0.5 | -3.4 ± 0.5
O=C(Br)CC(=O)CCO | O=C(Br)/C=C(/O)CCO | 59.5 ± 0.6 | 1.2 ± 0.6
[BH3-]C(C=C)C=[NH2+] | BC(C=C)CN | 3.5 ± 0.4 | -9.8 ± 0.4
O=CCC(=O)Oc1ccccc1 | O=C(/C=C/O)Oc1ccccc1 | 61.8 ± 0.5 | 2.4 ± 0.5
S=C1CN=CSN1 | SC1=CN=CSN1 | 55.8 ± 0.5 | 10.3 ± 0.5
O=CCC(=O)c1ccccc1 | O=C(/C=C/O)c1ccccc1 | 61.5 ± 0.5 | 3.8 ± 0.5
COCC(=O)CC(N)=O | CO/C=C(/O)CC(N)=O | 71.5 ± 0.6 | 11.3 ± 0.6
C=CCC(=O)CC(=O)S(C)(=O)=O | C=CCC(=O)CC(=O)S(=C)(=O)O | 64.3 ± 0.8 | 42.6 ± 0.9
O=CCC(=O)C1CO1 | O=C/C=C(\O)C1CO1 | 60.9 ± 0.3 | -4.9 ± 0.3
O=CC(=O)CC(=O)C(F)(F)F | O=CC(=O)/C=C(\O)C(F)(F)F | 64.1 ± 0.8 | -5.0 ± 0.8